Computed reactions, easiest found (gas phase, electronic energies; relative to separate molecules; ±3 kJ/mol)

From Br.CC(=O)c1cccs1

| product | barrier (kJ/mol) | reaction energy (kJ/mol) | kind |
|---|---|---|---|
| CC(O)(Br)c1cccs1 | 76 | -20 | addition |
| CC(=O)[C@H]1SC=C[C@@H]1Br | 136 | +14 | addition |
| CC(=O)[C@H]1C=C[C@H](Br)S1 | 139 | +26 | addition |
| CC(=O)C1=CC(Br)CS1 | 142 | +5 | addition |
| CC(=O)C1=CCC(Br)S1 | 149 | +10 | addition |
| CC(=O)C1(Br)CC=CS1 | 150 | +23 | addition |